Calculated relative energies of isomers, kcal/mol (gas phase, no zero-point energy; best shapes found)

CC(CN=N)C(=N)CC=O < C/C(CN=N)=C(\N)CC=O < C/C(CN=N)=C(N)/C=C/O < C=C(C[N-]N)C(=[NH2+])CC=O
0.0, 0.1 ± 0.7, 6.0 ± 0.7, 38.9 ± 2.1

O=C1C=CCC1(O)Cl < O=C1CC(O)C=C1Cl < C=CCC(=O)C(=O)Cl < O=C1C[C@@H]2C[C@@]1(Cl)O2 < C=C1OC1(Cl)CC=O
0.0, 5.0 ± 0.6, 12.9 ± 0.6, 28.2 ± 0.6, 47.8 ± 0.6

C/C(=N\O)N(C)C < CO/N=C/N(C)C < CC(N[O-])=[N+](C)C < CN([O-])C=[N+](C)C < CC(N=O)N(C)C
0.0, 12.3 ± 0.5, 14.8 ± 0.5, 17.4 ± 0.5, 22.3 ± 0.5

CC1=[O+]C[BH2-]O1 < BOC(C)C=O < BOC(=C)CO < CC1(CO)BO1 < BOC1(C)CO1
0.0, 0.7 ± 0.4, 11.3 ± 0.4, 14.6 ± 0.4, 16.1 ± 0.4

NC1CC=C/C1=[NH+]\[O-] < NC1CCC=C1N=O < CC/C=C(\C=N)N=O < N/C=C(/N=O)C1CC1 < N=CCCC=C=NO
0.0, 7.2 ± 0.6, 18.8 ± 0.6, 19.3 ± 0.6, 22.9 ± 0.6

CC(=O)COP(=O)([O-])O < O=P([O-])(O)O/C=C/CO < C=COCOP(=O)([O-])O < O=P([O-])(O)OCC1CO1 < O=P1(O)OCC([O-])CO1 < O=P1(O)OCC(C[O-])O1
0.0, 15.8 ± 0.6, 21.3 ± 0.6, 32.9 ± 0.6, 45.0 ± 0.6, 47.2 ± 0.6